Isomers by computed energy, kcal/mol (gas phase, no zero-point energy; best shapes found; machine-learned potential, ±0.6 kcal/mol)

| isomer | energy |
|---|---|
| CCC#CC(F)CC | 0.0 |
| CCC=C=C(F)CC | 1.6 |
| CCC1=C(F)C1CC | 24.4 |